Computed reactions, easiest found (electronic energies, gas phase; relative to separate molecules; products apart, ions in contact; closed-shell steps only; machine-learned potential)

product, barrier, reaction energy (kcal/mol)

From CC([NH3+])Oc1ccccc1
CC(N)/[O+]=C1/C=CC=CC1	25.8 ± 0.7	17.8 ± 0.7
CC=[NH2+].O=C1C=CC=CC1	29.0 ± 0.7	15.2 ± 0.7
CC=[NH2+].Oc1ccccc1	32.1 ± 0.7	3.4 ± 0.7
C=C[NH3+].Oc1ccccc1	79.7 ± 0.7	10.7 ± 0.7
C.[NH2+]=COc1ccccc1	80.6 ± 0.7	7.7 ± 0.7
CC([NH3+])=O.c1ccccc1	90.7 ± 0.7	-0.9 ± 0.7
From C=C1CNNS1.NC(=O)P1CC1
CC1(OC(=N)P2CC2)CNNS1	42.8 ± 0.8	2.4 ± 0.8
N=C(OCC1CNNS1)P1CC1	48.6 ± 0.8	-0.8 ± 0.8
From CC([NH3+])P(C)C
C[CH+]P(C)C.N	22.6 ± 0.4	11.1 ± 0.4
CC(C)P(C)[NH3+]	44.3 ± 0.4	-6.2 ± 0.4
CC(=[NH2+])P(C)C.[H][H]	78.8 ± 0.4	20.3 ± 0.4
From NNN1CCNO1
N/[NH+]=N/CCN[O-]	16.2 ± 2.1	12.5 ± 2.1
From C[C@@H]1[C@H]2C[C@@]2(Cl)P1C
C/C=C/C/C(Cl)=P/C	32.9 ± 0.6	-4.2 ± 0.6
C/C=C/C/C(Cl)=P\C	52.4 ± 2.1	-1.8 ± 0.6
CC1C=C(CCl)P1C	56.9 ± 2.1	-8.5 ± 0.6
C[C@@H]1[C@H]2C[C@@]12P(C)Cl	59.1 ± 0.6	-5.2 ± 0.6
From C=NCO[C@@]1(C)C(=O)C[C@@H]1C
C=CC/C(O)=C(/C)OCN=C	52.0 ± 0.8	10.1 ± 0.8
C=NC=O.CC1=C(O)CC1C	58.0 ± 0.8	14.2 ± 0.8
C[C@H]1C[C@H]2OCN=CO[C@]12C	59.8 ± 0.8	-6.7 ± 0.8
C#N.CO[C@@]1(C)C(=O)C[C@@H]1C	73.6 ± 2.1	4.6 ± 0.8
C=NCO[C@@]1(C)[C@H](C=O)[C@@H]1C	76.8 ± 0.8	7.8 ± 0.8
From CCC1(N)OCCO1
CCC(=N)OCCO	44.8 ± 0.6	1.5 ± 0.6
CC=O.CCC(N)=O	63.0 ± 0.6	-5.6 ± 0.6
CCC(=O)OCCN	71.0 ± 0.6	-10.6 ± 0.6
CC=C1OCCO1.N	75.6 ± 0.6	21.7 ± 0.6
C1CO1.CCC(N)=O	77.7 ± 0.6	20.8 ± 0.6
CC.N=C1OCCO1	96.6 ± 0.6	12.5 ± 0.6
CC1(N)COCCO1	98.5 ± 0.6	5.4 ± 0.6
From C=C1CC(F)N1C
CN=C1CC(F)C1	58.5 ± 2.1	-0.1 ± 0.5
CC1=[N+](C)[C-](F)C1	74.4 ± 0.5	40.0 ± 0.5